Lowest calculated barriers found (gas phase, electronic energies; products apart; machine-learned potential, ±0.6 kcal/mol)

{
 "reactant": "C#CO/C(C)=C\\NCS",
 "reactions_kcal_mol": [
  {
   "product": "C#COC(C)/C=[NH+]/C[S-]",
   "reaction_energy": 24,
   "barrier": 40,
   "type": "[1,5] hydrogen shift"
  },
  {
   "product": "C#C.CC(=O)/C=N/CS",
   "reaction_energy": -5,
   "barrier": 58,
   "type": "loss of acetylene"
  }
 ]
}